Calculated reaction energies (gas phase, no zero-point energy; reactants and products apart; machine-learned potential, ±0.6 kcal/mol)

reaction, reaction energy (kcal/mol)
NSC(=C=O)N(S)CC(O)O>>NSC(=C=O)N(S)CC=O.O  12
NSC(=C=O)N(S)CC(O)O>>C=C(O)O.NS/C(C=O)=N\S  6
CS/C(S)=C\Cl.[C-]#[N+]C(=O)F>>CSC(=S)C(Cl)/C=N\C(=O)F  -42
CS/C(S)=C\Cl.[C-]#[N+]C(=O)F>>CS/C(=C\Cl)S[C]/N=C(\O)F  9
CS/C(S)=C\Cl.[C-]#[N+]C(=O)F>>CS/C(=C\Cl)SC(=O)F.[C-]#[NH+]  -11
C/C=C1\CSCCC1=S>>C=CC1=C(S)CCSC1  1
C/C=C1\CSCCC1=S>>C=CC(=C)C(=S)CCS  20
C/C=C1\CSCCC1=S>>C/C=C1\CSCC=C1S  1
C/C=C1\CSCCC1=S>>C=C(CC)C(=S)CC=S  20
C/C=C1\CSCCC1=S>>C/C=C1\C[SH+]CC=C1[S-]  56
C/C=C1\CSCCC1=S>>CCC12CSCC=C1S2  15